Computed reactions and their energies (gas phase, electronic energies; relative to separate molecules; products apart, ions in contact; closed-shell steps only; from a machine-learned potential)

Reactant: COC(Br)SS
Product: CBr.O=CSS
Reaction energy: -2 ± 2 kJ/mol

Reactant: COC(Br)SS
Product: COC(=S)Br.S
Reaction energy: 48 ± 2 kJ/mol

Reactant: CCPSCC.O=CCC(=S)Cl
Product: CCSP(CC)C(O)CC(=S)Cl
Reaction energy: -80 ± 4 kJ/mol

Reactant: CCPSCC.O=CCC(=S)Cl
Product: CCSPCCC(=S)CC=O.Cl
Reaction energy: -24 ± 4 kJ/mol

Reactant: CCC(C)(CC=O)ON
Product: CC[C@]1(C)C[C@@H](O)NO1
Reaction energy: -42 ± 3 kJ/mol

Reactant: CCC(C)(CC=O)ON
Product: C/C=C(/C)CC=O.NO
Reaction energy: 75 ± 3 kJ/mol

Reactant: C=C1[C@H](C)C(N)=C[C@@H]1CN
Product: C=N.CC1=CC=C(N)C1C
Reaction energy: 79 ± 3 kJ/mol

Reactant: C=C1[C@H](C)C(N)=C[C@@H]1CN
Product: C[C@]12C[C@H]1[C@@H](CN)C=C2N
Reaction energy: 26 ± 3 kJ/mol

Reactant: C=C1[C@H](C)C(N)=C[C@@H]1CN
Product: C=C1[C-](C)C([NH3+])=CC1CN
Reaction energy: 266 ± 3 kJ/mol

Reactant: C=C1[C@H](C)C(N)=C[C@@H]1CN
Product: C=C(CC)C(C=C=N)CN
Reaction energy: 107 ± 3 kJ/mol

Reactant: CC#CCCC(=O)[O-]
Product: CC1=[C-]CCC(=O)O1
Reaction energy: 98 ± 2 kJ/mol

Reactant: CC#CCCC(=O)[O-]
Product: C=C=C(C)OC(=C)[O-]
Reaction energy: 155 ± 2 kJ/mol

Reactant: CC#CCCC(=O)[O-]
Product: CC#CC/C=C(\[O-])O
Reaction energy: 102 ± 1 kJ/mol

Reactant: CC#CCCC(=O)[O-]
Product: C=CC#CC.O=[C-]O
Reaction energy: 252 ± 2 kJ/mol

Reactant: CC#CCCC(=O)[O-]
Product: CC1=C=CCC1([O-])O
Reaction energy: 258 ± 2 kJ/mol

Reactant: C#C[C@H](C)[C@@H](C)C(=C)O
Product: C=C=CC.C=CC(=C)O
Reaction energy: 92 ± 2 kJ/mol

Reactant: C#C[C@H](C)[C@@H](C)C(=C)O
Product: C#CC(C)C(C)=C=C.O
Reaction energy: 119 ± 2 kJ/mol

Reactant: C=C(C)/N=C/C(F)=C(\O)NP
Product: C=C(C)N/C=C(/F)C(=O)NP
Reaction energy: -81 ± 3 kJ/mol

Reactant: C[C@H]1CO[C@@]1(C)F
Product: C=C1OCC1C.F
Reaction energy: 94 ± 2 kJ/mol

Reactant: C[C@H]1CO[C@@]1(C)F
Product: C=CC.CC(=O)F
Reaction energy: -9 ± 2 kJ/mol

Reactant: C[C@H]1CO[C@@]1(C)F
Product: C/C=C(/C)F.C=O
Reaction energy: 85 ± 2 kJ/mol

Reactant: C[C@H]1CO[C@@]1(C)F
Product: C[C@@H]1OC[C@]1(C)F
Reaction energy: 34 ± 2 kJ/mol

Reactant: C[C@H]1CO[C@@]1(C)F
Product: C/C(F)=C(\C)CO
Reaction energy: 8 ± 2 kJ/mol